Computed reactions, easiest found (gas phase, electronic energies; products apart, ions in contact; closed-shell steps only)

C[BH2-]/[O+]=C(\C)OC1=CC1
1. CBOC(C)OC1=CC1; barrier 16.1 ± 0.6 kcal/mol, ΔE -32.5 ± 0.6 kcal/mol  ([1,3] hydrogen shift)
2. BC.C#CCOC(C)=O; barrier 45.5 ± 0.7 kcal/mol, ΔE -8.9 ± 0.6 kcal/mol
3. BC.C=C=O.O=C1CC1; barrier 67.3 ± 0.7 kcal/mol, ΔE 23.8 ± 0.6 kcal/mol
4. C[BH2-]/[O+]=C\C.O=C1C=C1; barrier 73.8 ± 0.6 kcal/mol, ΔE 15.6 ± 0.6 kcal/mol

---

N/C=C/[C@H]1COC[C@H]1O
1. N[C@@H]1C[C@H]2COC[C@H]2O1; barrier 50.8 ± 0.7 kcal/mol, ΔE -15.0 ± 0.6 kcal/mol
2. N[C@H]1C[C@H]2COC[C@H]2O1; barrier 52.9 ± 0.6 kcal/mol, ΔE -15.5 ± 0.6 kcal/mol
3. N=CC[C@H]1COC[C@H]1O; barrier 66.9 ± 0.6 kcal/mol, ΔE -1.9 ± 0.6 kcal/mol  ([1,3] hydrogen shift)
4. NC[C@H]1O[C@@H]2COC[C@H]12; barrier 71.5 ± 0.6 kcal/mol, ΔE 8.4 ± 0.6 kcal/mol
5. N/C=C/C1C=COC1.O; barrier 73.1 ± 0.6 kcal/mol, ΔE 10.2 ± 0.6 kcal/mol  (loss of water)
6. C=C(O)C(/C=C/N)CO; barrier 93.7 ± 0.6 kcal/mol, ΔE 3.2 ± 0.6 kcal/mol

---

O=C1NC=C(CF)C1F
1. OC1=NC=C(CF)C1F; barrier 55.9 ± 0.6 kcal/mol, ΔE 13.6 ± 0.6 kcal/mol  ([1,3] hydrogen shift)
2. [O-]C1=C(F)C(CF)C=[NH+]1; barrier 58.6 ± 0.7 kcal/mol, ΔE 37.2 ± 0.6 kcal/mol  ([1,2] hydrogen shift)
3. O=C1N=C[C@H](CF)[C@H]1F; barrier 84.0 ± 0.6 kcal/mol, ΔE 5.7 ± 0.6 kcal/mol

---

NCC1=CN(ON)N1
1. N=C(/C=N/ON)CN; barrier 11.2 ± 0.6 kcal/mol, ΔE -46.5 ± 0.6 kcal/mol  (ring opening)
2. NCC1=CN=[NH+]1.N[O-]; barrier 19.2 ± 2.1 kcal/mol, ΔE 11.6 ± 2.1 kcal/mol  (dissociation)
3. NCC1(ON)C=NN1; barrier 20.4 ± 2.1 kcal/mol, ΔE -38.4 ± 0.6 kcal/mol  ([1,3] shift of a group)
4. N=O.NCC1C=NN1; barrier 24.6 ± 0.6 kcal/mol, ΔE -7.9 ± 0.6 kcal/mol

---

CC1=C(F)OCC1
1. CC1(C(=O)F)CC1; barrier 49.7 ± 2.1 kcal/mol, ΔE -13.8 ± 0.5 kcal/mol  ([1,3] shift of a group)
2. CC1C[CH-][O+]=C1F; barrier 71.4 ± 0.5 kcal/mol, ΔE 48.0 ± 2.1 kcal/mol  (hydrogen shift)

---

COC1NCN=C1C
1. CC1=NCN=C1.CO; barrier 51.1 ± 0.6 kcal/mol, ΔE 8.2 ± 0.6 kcal/mol  (loss of methanol)
2. C=O.CC1=CNCN1; barrier 56.0 ± 0.6 kcal/mol, ΔE 25.8 ± 0.6 kcal/mol  (loss of formaldehyde)
3. CO.Cc1c[nH]cn1; barrier 56.6 ± 0.6 kcal/mol, ΔE -6.1 ± 0.6 kcal/mol  (loss of methanol)
4. C=NC(C)C(=N)OC; barrier 63.5 ± 0.6 kcal/mol, ΔE 4.2 ± 0.6 kcal/mol
5. C=C1NCNC1OC; barrier 78.2 ± 0.6 kcal/mol, ΔE 10.4 ± 0.6 kcal/mol  ([1,3] hydrogen shift)
6. C/C=N/C/N=C/OC; barrier 80.7 ± 0.6 kcal/mol, ΔE 9.8 ± 0.6 kcal/mol
7. C=NC(OC)C(C)=N; barrier 94.3 ± 0.6 kcal/mol, ΔE 15.7 ± 0.6 kcal/mol

---

N#CNC(=O)C1CC1=O
1. N#CN/C(O)=C/C=C=O; barrier 27.1 ± 0.6 kcal/mol, ΔE -1.3 ± 0.6 kcal/mol
2. N#C/N=C(/O)C1CC1=O; barrier 41.1 ± 0.6 kcal/mol, ΔE 3.5 ± 0.6 kcal/mol  ([1,3] hydrogen shift)
3. CC1C(=O)N(C#N)C1=O; barrier 52.5 ± 0.6 kcal/mol, ΔE -28.4 ± 0.6 kcal/mol

---

N#CC1(O)C=CN1
1. N#C/C(O)=C\C=N; barrier 19.7 ± 0.5 kcal/mol, ΔE -20.4 ± 0.5 kcal/mol  (ring opening)
2. N#CC(=O)/C=C\N; barrier 40.4 ± 0.5 kcal/mol, ΔE -37.6 ± 0.5 kcal/mol
3. C=CNC(=O)C#N; barrier 60.9 ± 2.1 kcal/mol, ΔE -34.5 ± 0.5 kcal/mol
4. N#C[C@]1(O)[C@@H]2CN21; barrier 77.8 ± 2.1 kcal/mol, ΔE 13.7 ± 0.5 kcal/mol